Lowest calculated barriers found (gas phase, no zero-point energy; products apart; closed-shell steps only)

CSC(O)(P)OCCO

| product | barrier (kcal/mol) | reaction energy (kcal/mol) | kind |
|---|---|---|---|
| CS.O=C(P)OCCO | 37.8 ± 0.6 | -5.5 ± 0.7 | loss of methanethiol |
| CSC(=O)P.OCCO | 38.0 ± 0.6 | -2.4 ± 0.6 |  |
| CS.OCCOC(O)=P | 43.8 ± 0.6 | 10.4 ± 0.6 | loss of methanethiol |
| CSC(O)=P.OCCO | 46.4 ± 0.6 | 11.5 ± 0.6 |  |
| CSC(=O)OCCO.P | 49.3 ± 0.6 | -10.6 ± 0.7 |  |
| CSC(=P)OCCO.O | 53.2 ± 0.6 | 8.1 ± 0.6 | loss of water |
| C=O.COC(O)(P)SC | 91.8 ± 0.6 | 21.2 ± 0.6 | loss of formaldehyde |

CC(C)(S)C#CN

| product | barrier (kcal/mol) | reaction energy (kcal/mol) | kind |
|---|---|---|---|
| CC1(C)SC1[C]N | 43.4 ± 0.6 | 4.3 ± 0.5 |  |
| CC(C)=C=C(N)S | 51.0 ± 0.5 | -6.0 ± 0.5 | [1,3] shift of a group |
| CC(C)=C=C=N.S | 54.5 ± 0.5 | 17.3 ± 0.5 | loss of hydrogen sulfide |
| CC1(C)S/C1=C/N | 62.6 ± 2.1 | -13.7 ± 0.5 |  |
| CC(C)(S)C=C=N | 73.7 ± 0.5 | -12.8 ± 0.5 |  |

C[C@H]1NNN[C@@H]1C

| product | barrier (kcal/mol) | reaction energy (kcal/mol) | kind |
|---|---|---|---|
| CC=N.C[CH-][NH+]=N | 41.0 ± 0.5 | 26.1 ± 0.5 | retro-[3+2] cycloaddition |
| C[C@@H](N)[C@@H](C)N=N | 56.0 ± 2.1 | -8.9 ± 0.5 |  |
| C=CC(C)NNN | 71.1 ± 0.5 | 20.4 ± 0.5 |  |
| C[C-]1N[NH2+]NC1C | 81.4 ± 0.5 | 76.0 ± 0.5 | hydrogen shift |
| C/C(=[NH+]/[NH-])C(C)N | 82.9 ± 0.5 | 6.9 ± 0.5 |  |
| CC1CCNNN1 | 120.7 ± 0.5 | 3.6 ± 0.5 |  |